Loss of formic acid: 6 computed examples (electronic energies, gas phase; products apart; closed-shell steps only; machine-learned potential, ±0.5 kcal/mol)

(barrier, reaction energy; kcal/mol)
CNC(O)OC=O | CNC=O.O=CO | 6.2 | -3.0
CNC(O)OC=O | C/N=C\O.O=CO | 17.4 | 12.0
O=COC(=O)/C=C/CO | O=C=C=CCO.O=CO | 45.7 | 37.9
OCOC=C=NC(F)Cl | C#CNC(F)Cl.O=CO | 50.1 | -5.1
CC[C@H](C(O)O)[C@@H](F)Cl | CCCC(F)Cl.O=CO | 82.4 | -0.5
CC(N)NCC(O)O | CNC(C)N.O=CO | 83.8 | 5.4